Partners for FCS: lowest computed barriers found (gas phase, no zero-point energy; reactants and products apart; machine-learned potential)

- formaldehyde oxide → OOCSCF (barrier -3.9 ± 0.4 kcal/mol, reaction energy -52.6 ± 0.4 kcal/mol)
- cyclopentadiene → FCSC1C=CCC1 (barrier 27.2 ± 0.6 kcal/mol, reaction energy -20.7 ± 0.6 kcal/mol)
- water → C=S.F.O (barrier 27.5 ± 0.3 kcal/mol, reaction energy 14.2 ± 0.3 kcal/mol)
- dimethylborane → CB(C)F.CS (barrier 35.1 ± 0.4 kcal/mol, reaction energy -57.5 ± 0.4 kcal/mol)
- methyl vinyl ether → COC(C)SCF (barrier 39.6 ± 0.5 kcal/mol, reaction energy -22.5 ± 0.5 kcal/mol)
- aniline → NC1(SCF)C=CCC=C1 (barrier 41.6 ± 0.7 kcal/mol, reaction energy 14.4 ± 0.7 kcal/mol)